Isomers by computed energy, kcal/mol (gas phase, electronic energies; best shapes found; ±0.6 kcal/mol)

| isomer | energy |
|---|---|
| O=CC=C1CP(O)C1 | 0.0 |
| CC(/C=C/O)=C\P=O | 2.0 |
| O=CCC1=CP(O)C1 | 2.8 |
| O/C=C/C1=CP(O)C1 | 4.8 |
| C=C(/C=C/O)CP=O | 7.7 |
| C=C(/C=C/O)/C=P/O | 10.9 |

| isomer | energy |
|---|---|
| C=C1C[C@@](C)(O)C[C@@]1(N)C#N | 0.0 |
| C=C(C)C(N)(C#N)CC(C)=O | 2.7 |
| C=C(CC(C)=O)C(C)(N)C#N | 3.5 |

| isomer | energy |
|---|---|
| CCCC(C=N)C(N)=S | 0.0 |
| CCC[C@@H]1C(=N)S[C@H]1N | 6.0 |
| CCCC1CNSC1=N | 8.9 |
| CCCC(C=N)C(=N)S | 11.7 |

| isomer | energy |
|---|---|
| CCC=C=CC(=S)CC | 0.0 |
| CCC#C/C=C(\S)CC | 1.0 |
| C/C=C(/S)C=C=CCC | 5.5 |
| CC/C(S)=C/C1=CC1C | 21.1 |